Isomers, calculated energies in kcal/mol (gas phase, electronic energies; best shapes found; machine-learned potential, ±0.6 kcal/mol)

| isomer | energy |
|---|---|
| C/C(N)=N/C(=O)C(=S)CO | 0.0 |
| C=C(N)NC(=O)C(=S)CO | 6.4 |
| CC(=N)/N=C(\O)C(=S)CO | 8.5 |

---

| isomer | energy |
|---|---|
| CCC1(F)COB1O | 0.0 |
| C/C=C(\F)B(O)CO | 23.1 |
| CCC1(F)OB1CO | 51.1 |